Loss of hydrogen chloride: 6 computed examples (gas phase, no zero-point energy; products apart; closed-shell steps only; machine-learned potential)

(barrier, reaction energy; kcal/mol)
- CNC1(Cl)NC1(C)C → C/N=C1\NC1(C)C.Cl: 24.8 ± 0.6, 21.2 ± 0.6
- C[C@](Cl)(N=O)[C@@]12C=NN1CC2 → C=C(N=O)C12C=NN1CC2.Cl: 62.4 ± 2.1, 16.3 ± 0.8
- ClCC1C=CCO1 → C=C1C=CCO1.Cl: 62.6 ± 0.5, 9.7 ± 0.5
- CNC1(Cl)NC1(C)C → CNC1=NC1(C)C.Cl: 19.0 ± 0.6, 17.1 ± 0.6
- CC1CCC(C(=O)Cl)=N1 → CC1=NC(=C=O)CC1.Cl: 60.2 ± 0.7, 27.1 ± 0.6
- CCC(CCl)ON=C=C=S → C=C(CC)ON=C=C=S.Cl: 66.3 ± 0.7, 17.4 ± 0.7